[1,4] hydrogen shift, calculated (gas phase, electronic energies; closed-shell steps only; from a machine-learned potential)

barrier in eV
CP(C)/C=C(\O)CC1CO1>>C[PH](C)=CC(=O)CC1CO1  0.98 ± 0.03
CC=C=COCC(=N)Cl>>C/C=C/C=[O+]\[CH-]C(=N)Cl  1.75 ± 0.03
CC=C=C(C)OCC>>C/C=C/[C-](C)/[O+]=C/C  1.89 ± 0.01
CN=C=C(F)OC(C)(C)C>>C=N[C]C(F)OC(C)(C)C  2.25 ± 0.03
C/N=C(\C)B(C)NSC>>CN/C(C)=[B-](C)\N=[S+]\C  2.28 ± 0.03
CCCCOC#COC>>C=[O+]/[C-]=C/OCCCC  2.34 ± 0.02
C/C=C1\N[C@@H]2CC(=O)[C@H]12>>C=C[C-]1[NH2+][C@@H]2CC(=O)[C@H]12  2.67 ± 0.03
COC#CBr>>C=[O+]/[C-]=C/Br  2.68 ± 0.02
CC=C=NCC(=O)CO>>CCC#[N+]/C=C(\[O-])CO  2.80 ± 0.03
ON1C=CC1>>[O-][N+]1=CCC1  2.87 ± 0.02
CC=C=C1CCC2CN12>>C/C=C/[C-]1CCC2C=[N+]12  3.05 ± 0.03
CC1=COBC1F>>C=C1C=[O+][BH2-]C1F  3.73 ± 0.02